Computed reactions and their energies (gas phase, no zero-point energy; reactants and products apart; closed-shell steps only; from a machine-learned potential)

product, reaction energy (kJ/mol)

Reactions of CC(=O)OCS(C)=O
CC(=O)O[CH-][S+](C)O	115 ± 2
[CH2-][S+]1COC(C)(O)O1	116 ± 2
[CH2-][S+](O)COC(C)=O	111 ± 2
C=C(O)OCS(C)=O	89 ± 2
C[S+]1[CH-]OC(C)(O)O1	204 ± 3

Reactions of S=C=C=C=C1CC1
C=C1CC1=C=C=S	25 ± 2
C=CC#CC=C=S	-74 ± 2
S=C1C=C1C1=CC1	85 ± 2

Reactions of CB(O)C(C)=O.O=C=NC1=CC1
CB(O)[C@@]1(C)OC(=O)N=C2C[C@H]21	-116 ± 4
CB(O)[C@@]1(C)O[C@H]2CC2=NC1=O	-61 ± 4
CB(OC1(N=C=O)CC1)C(C)=O	-147 ± 4
CB(O)C(=O)CC1C/C1=N/C=O	-85 ± 4

Reactions of NC(=S)C1=CCCCC1=O
N=C(S)C1=CCCCC1=O	62 ± 3
NC(=S)C1=CCCC=C1O	58 ± 3
N=C=S.OC1=C=CCCC1	306 ± 3
N=C1SC12CCCCC2=O	99 ± 3
N/C(S)=C1\C(=O)C[C@@H]2C[C@H]12	88 ± 3

Reactions of C=C1COC1(C)CF
C=C(CO)C(=C)CF	-33 ± 2
C=C1COCC1(C)F	-77 ± 2
C=C(CO)/C(C)=C/F	-47 ± 2
C=C=C(C)CF.C=O	97 ± 2
C=C1COC(C)(F)C1	-130 ± 2
C=C=C.CC(=O)CF	59 ± 2

Reactions of C=CC1=C(N)C(F)N1O
C=CC(=N\O)/C(N)=C/F	-61 ± 3
C=CC1=N[C@@H](F)[C@]1(N)O	-158 ± 3
CC=C=C(N)C(F)N=O	67 ± 3
C=C[C@@H]1C(=[NH2+])[C@H](F)N1[O-]	129 ± 3

Reactions of CCC(C)=C=C(N)CN
C=C.CC#CC(N)CN	129 ± 3
CCC1(C)C=C(N)CN1	-98 ± 3
C.CCC#CC(=N)CN	67 ± 3
CCC(C)=C=C=N.[CH2-][NH3+]	394 ± 3

Reactions of NC1CCCON=C1Cl
C=CC[C@@H](N)[C@H](Cl)N=O	90 ± 3
C=CCON/C(Cl)=C/N	97 ± 3
ClC1=NOCCC=C1.N	53 ± 3
C=CC[C@@H](N)[C@@H](Cl)N=O	86 ± 3
CCC/C(N)=C(/Cl)N=O	0 ± 3
CCCO/N=C(/Cl)C=N	34 ± 3

Reactions of C/C(=N\S)C1=C(O)C1C
C/C(NS)=C1/C(=O)C1C	-31 ± 3
CC1=C(O)C/1=C(\C)NS	57 ± 3
CCC(=C=O)/C(C)=N/S	-168 ± 3

Reactions of CC(=O)OC[SiH3]
CC1OC[SiH2]O1	-72 ± 2
C=[SiH2].CC(=O)O	120 ± 2
C1O[SiH2]1.CC=O	121 ± 2
C=C(O)OC[SiH3]	110 ± 2
C=C=O.OC[SiH3]	177 ± 2
O=C1C[SiH2]CO1.[H][H]	75 ± 2
C[C]O.O=C[SiH3]	367 ± 2

Reactions of CC(=O)SC=O.COCSCO
COCSCOC(C)(O)SC=O	-7 ± 4
C.COCSCOC(=O)SC=O	-30 ± 4

Reactions of C=CC(C)OC(=C)Cl
C/C=C/CCC(=O)Cl	-120 ± 2
C=CC=C.CC(=O)Cl	-27 ± 2
C/C=C/CCl.C=C=O	21 ± 2
C=C=CC.CC(=O)Cl	26 ± 2
C#COC(C)C=C.Cl	167 ± 2